Calculated reactions, lowest barriers found (gas phase, no zero-point energy; closed-shell steps only; machine-learned potential, ±3 kJ/mol)

Start: C/C=C(\Cl)N1CCCC1=C=O
  C/C=C(\Cl)[N+]1=CCC/C1=C\[O-]   barrier 265 kJ/mol; energy change 47 kJ/mol
  C=CCC(=C=O)N/C(Cl)=C/C   barrier 354 kJ/mol; energy change 44 kJ/mol